Computed reactions, easiest found (gas phase, electronic energies; products apart; closed-shell steps only; machine-learned potential)

reactant: C=NCCC1(/N=C/N)CCO1
product: C=NCCC1=NC(N)OCC1
barrier: 45 ± 1 kcal/mol
reaction energy: -13 ± 1 kcal/mol

reactant: C=NCCC1(/N=C/N)CCO1
product: C=NCCC(=C)/N=C/N.C=O
barrier: 46 ± 1 kcal/mol
reaction energy: 17 ± 1 kcal/mol

reactant: C=NCCC1(/N=C/N)CCO1
product: C=NCC/C(CC=O)=N/CN
barrier: 50 ± 1 kcal/mol
reaction energy: 0 ± 1 kcal/mol

reactant: C=NCCC1(/N=C/N)CCO1
product: C=C.C=NCCC(=O)/N=C/N
barrier: 63 ± 1 kcal/mol
reaction energy: -2 ± 1 kcal/mol

reactant: C=NCCC1(/N=C/N)CCO1
product: C=NCC/C(=N/[C]N)OCC
barrier: 64 ± 1 kcal/mol
reaction energy: 22 ± 1 kcal/mol

reactant: C=NCCC1(/N=C/N)CCO1
product: C=CN=C.NC/N=C1\CCO1
barrier: 70 ± 1 kcal/mol
reaction energy: 30 ± 1 kcal/mol

reactant: C=NCCC1(/N=C/N)CCO1
product: C=NCCC(=C/CO)/N=C/N
barrier: 94 ± 1 kcal/mol
reaction energy: -3 ± 1 kcal/mol

---

reactant: C/C(=N\C(N)N)N(C)O
product: C=C([N-]C(N)[NH3+])N(C)O
barrier: 41 ± 1 kcal/mol
reaction energy: 40 ± 1 kcal/mol

reactant: C/C(=N\C(N)N)N(C)O
product: CC(=N)N(C)O.N=CN
barrier: 52 ± 1 kcal/mol
reaction energy: 8 ± 1 kcal/mol

---

reactant: CC1OCN=CC1=O
product: C=N[C@H]1O[C@H](C)C1=O
barrier: 70 ± 1 kcal/mol
reaction energy: 21 ± 1 kcal/mol

reactant: CC1OCN=CC1=O
product: CC1=C(O)C=NCO1
barrier: 76 ± 1 kcal/mol
reaction energy: 6 ± 1 kcal/mol

reactant: CC1OCN=CC1=O
product: CC1OC=NC=C1O
barrier: 76 ± 1 kcal/mol
reaction energy: 0 ± 1 kcal/mol

reactant: CC1OCN=CC1=O
product: CC1OCN=C=C1O
barrier: 78 ± 1 kcal/mol
reaction energy: 52 ± 1 kcal/mol

---

reactant: COBN(C=O)CN
product: C=N.COB/N=C/O
barrier: 47 ± 1 kcal/mol
reaction energy: 40 ± 1 kcal/mol

reactant: COBN(C=O)CN
product: C=N.COBNC=O
barrier: 70 ± 1 kcal/mol
reaction energy: 24 ± 1 kcal/mol

---

reactant: C/C=C(/CCC)C(F)OC
product: C=O.CCC/C(=C\F)CC
barrier: 55 ± 1 kcal/mol
reaction energy: 18 ± 1 kcal/mol

reactant: C/C=C(/CCC)C(F)OC
product: C=C/C(=C\OC)CCC.F
barrier: 57 ± 1 kcal/mol
reaction energy: 16 ± 1 kcal/mol

reactant: C/C=C(/CCC)C(F)OC
product: C=O.CCC/C(=C/F)CC
barrier: 57 ± 1 kcal/mol
reaction energy: 17 ± 1 kcal/mol

reactant: C/C=C(/CCC)C(F)OC
product: C=C.C=C(CC)C(F)OC
barrier: 59 ± 1 kcal/mol
reaction energy: 26 ± 1 kcal/mol

reactant: C/C=C(/CCC)C(F)OC
product: C=C/C(=C/F)CCC.CO
barrier: 70 ± 1 kcal/mol
reaction energy: 21 ± 1 kcal/mol

reactant: C/C=C(/CCC)C(F)OC
product: C=C/C(=C\F)CCC.CO
barrier: 72 ± 1 kcal/mol
reaction energy: 22 ± 1 kcal/mol

---

reactant: C[Si@H]1CCO[C@H]2CN21
product: C[SiH]1CCOCC=N1
barrier: 52 ± 1 kcal/mol
reaction energy: -12 ± 1 kcal/mol

reactant: C[Si@H]1CCO[C@H]2CN21
product: CC1=N[SiH](C)CCO1
barrier: 61 ± 2 kcal/mol
reaction energy: -33 ± 1 kcal/mol

reactant: C[Si@H]1CCO[C@H]2CN21
product: C[Si]1=NCCOCC1
barrier: 63 ± 1 kcal/mol
reaction energy: 7 ± 1 kcal/mol

reactant: C[Si@H]1CCO[C@H]2CN21
product: C[SiH]1CCOC2[CH-][NH+]21
barrier: 67 ± 1 kcal/mol
reaction energy: 48 ± 1 kcal/mol

---

reactant: CC1C=C(O)OCC1
product: C/C=C/C(=O)O.C=C
barrier: 44 ± 1 kcal/mol
reaction energy: 11 ± 1 kcal/mol

reactant: CC1C=C(O)OCC1
product: C/C=C\C(=O)O.C=C
barrier: 47 ± 1 kcal/mol
reaction energy: 13 ± 1 kcal/mol

reactant: CC1C=C(O)OCC1
product: CC(C=C=O)CCO
barrier: 49 ± 1 kcal/mol
reaction energy: 15 ± 1 kcal/mol

reactant: CC1C=C(O)OCC1
product: CC1CCOC(=O)C1
barrier: 51 ± 1 kcal/mol
reaction energy: -18 ± 1 kcal/mol

reactant: CC1C=C(O)OCC1
product: C=CC(C)CC(=O)O
barrier: 66 ± 1 kcal/mol
reaction energy: -12 ± 1 kcal/mol

reactant: CC1C=C(O)OCC1
product: C=COC(O)/C=C\C
barrier: 95 ± 1 kcal/mol
reaction energy: 26 ± 1 kcal/mol

---

reactant: C/N=C(/Br)C#CCC=N
product: C=NC(Br)=C=CCC=N
barrier: 44 ± 1 kcal/mol
reaction energy: 3 ± 1 kcal/mol

reactant: C/N=C(/Br)C#CCC=N
product: C[N-]C(Br)=C=CCC#[NH+]
barrier: 75 ± 1 kcal/mol
reaction energy: 52 ± 2 kcal/mol

---

reactant: C[C@H]1OC2=C[C@@H]1[C@@H]2N
product: CC1C=C/C(=C\N)O1
barrier: 5 ± 2 kcal/mol
reaction energy: -102 ± 2 kcal/mol

---

reactant: C=C1NCCC(=C=CO)O1
product: O=C1CC(O)C#CCCN1
barrier: 39 ± 1 kcal/mol
reaction energy: -22 ± 1 kcal/mol

reactant: C=C1NCCC(=C=CO)O1
product: C=C(O)NCCC#CC=O
barrier: 40 ± 1 kcal/mol
reaction energy: -1 ± 1 kcal/mol

reactant: C=C1NCCC(=C=CO)O1
product: CC1=NCCC(=C=CO)O1
barrier: 54 ± 1 kcal/mol
reaction energy: -16 ± 1 kcal/mol

reactant: C=C1NCCC(=C=CO)O1
product: C=C=NCCC(=O)/C=C/O
barrier: 58 ± 1 kcal/mol
reaction energy: -15 ± 1 kcal/mol

reactant: C=C1NCCC(=C=CO)O1
product: C=C=NCCC(O)=C=CO
barrier: 70 ± 1 kcal/mol
reaction energy: 12 ± 1 kcal/mol

reactant: C=C1NCCC(=C=CO)O1
product: C=CC(=C=CO)OC(C)=N
barrier: 71 ± 1 kcal/mol
reaction energy: 0 ± 1 kcal/mol

reactant: C=C1NCCC(=C=CO)O1
product: C=C(NCC)OC#CC=O
barrier: 89 ± 1 kcal/mol
reaction energy: 19 ± 1 kcal/mol

---

reactant: NCC(S)(CBr)CNO
product: N=CC(S)(CN)CBr.O
barrier: 64 ± 1 kcal/mol
reaction energy: -24 ± 1 kcal/mol

reactant: NCC(S)(CBr)CNO
product: NC/C(=C/NO)CBr.S
barrier: 71 ± 1 kcal/mol
reaction energy: 19 ± 1 kcal/mol

reactant: NCC(S)(CBr)CNO
product: NC/C(=C\Br)CNO.S
barrier: 75 ± 1 kcal/mol
reaction energy: 23 ± 1 kcal/mol

reactant: NCC(S)(CBr)CNO
product: CNO.NCC(=S)CBr
barrier: 78 ± 1 kcal/mol
reaction energy: 24 ± 1 kcal/mol

---

reactant: CCC1O/C1=C(\C)F
product: C/C=C\C(O)=C(\C)F
barrier: 49 ± 1 kcal/mol
reaction energy: -23 ± 1 kcal/mol

reactant: CCC1O/C1=C(\C)F
product: C=C=C1OC1CC.F
barrier: 74 ± 1 kcal/mol
reaction energy: 27 ± 1 kcal/mol